Calculated reactions and barriers (gas phase, electronic energies; relative to separate molecules; products apart, ions in contact; closed-shell steps only; from a machine-learned potential)

CC(C)C(=[O:1])[SiH:2](S)C[OH:3]>>CC(C)/C([OH:1])=[Si:2](\S)C[OH:3]
broken Si2-H4, O3-H5; formed O1-H5, O3-H4
activation energy 56.5 ± 0.6 kcal/mol, reaction energy 28.1 ± 0.6 kcal/mol

CC(C)[C:1](=O)[SiH:2](S)C[OH:3]>>CC(C)[CH:1]=O.S[SiH:2]1C[O:3]1
broken C1-Si2, O3-H4; formed C1-H4, Si2-O3
activation energy 66.8 ± 0.6 kcal/mol, reaction energy 15.0 ± 0.6 kcal/mol

C[CH:1](C)C([SiH](S)CO)=[O:2]>>C[C:1](C)=C([SiH](S)CO)[OH:2]
broken C1-H3; formed O2-H3
activation energy 73.4 ± 0.6 kcal/mol, reaction energy 4.7 ± 0.6 kcal/mol

---

C/[N:1]=N\C(F)S[NH2:2]>>C[NH:1][N-]C(F)[S+]=[NH:2]
broken N2-H3; formed N1-H3
activation energy 39.7 ± 0.5 kcal/mol, reaction energy 26.1 ± 0.5 kcal/mol

C/N=N\[CH:1](F)[S:2]N>>CN=[N+]=[CH:1]F.N[S-:2]
broken C1-S2
activation energy 42.2 ± 2.1 kcal/mol, reaction energy 33.5 ± 2.1 kcal/mol

C/N=[N:1]\C(F)S[NH2:2]>>C[N-][NH:1]C(F)[S+]=[NH:2]
broken N2-H3; formed N1-H3
activation energy 50.7 ± 2.1 kcal/mol, reaction energy 35.1 ± 2.1 kcal/mol

NS[CH:2](/N=N\[CH3:1])[F:3]>>NS/[CH:2]=N/N=[CH2:1].[FH:3]
broken C1-H4, C2-F3; formed F3-H4
activation energy 53.6 ± 0.5 kcal/mol, reaction energy -7.0 ± 0.5 kcal/mol

NS[CH:2](F)/N=N\[CH3:1]>>NS/[C:2](F)=N/N=[CH2:1].[H:3][H:4]
broken C1-H3, C2-H4; formed H3-H4
activation energy 65.0 ± 0.6 kcal/mol, reaction energy 17.9 ± 0.5 kcal/mol

---

C/C(=[CH:1]\N)[N:2]=O.CN1CC1(F)[OH:3]>>C/C([C@H:1](N)[O:3][C@]1(F)CN1C)=[NH+:2]\[O-]
broken O3-H4; formed C1-O3, N2-H4
activation energy 14.7 ± 0.9 kcal/mol, reaction energy -13.2 ± 0.8 kcal/mol

C/C(=C\N)N=[O:1].CN1C(O)(F)[CH2:2]1>>C/C(=C\N)[N-][OH:1].C[N+]1=[CH:2]C1(O)F
broken C2-H3; formed O1-H3
activation energy 61.0 ± 2.2 kcal/mol, reaction energy 53.8 ± 2.2 kcal/mol

C/[C:1](N=O)=[CH:2]\N.CN1CC1(F)[OH:3]>>CN1C[C@@]1(F)[O:3][C@:1](C)(N=O)[CH2:2]N
broken O3-H4; formed C1-O3, C2-H4
activation energy 65.7 ± 0.8 kcal/mol, reaction energy -0.3 ± 0.8 kcal/mol

---

COC(Cl)C[N:1]([CH3:2])[OH:3]>>COC(Cl)C[N:1]=[CH2:2].[OH2:3]
broken N1-O3, C2-H4; formed O3-H4
activation energy 60.4 ± 0.6 kcal/mol, reaction energy -21.3 ± 0.6 kcal/mol

COC(Cl)[CH2:1][N:2](C)[OH:3]>>COC(Cl)/[CH:1]=[N:2]/C.[OH2:3]
broken C1-H4, N2-O3; formed O3-H4
activation energy 60.5 ± 0.6 kcal/mol, reaction energy -22.4 ± 0.6 kcal/mol

CN(O)[CH2:3][CH:2](Cl)[O:1]C>>CN(O)/[CH:3]=[CH:2]/Cl.C[OH:1]
broken O1-C2, C3-H4; formed O1-H4
activation energy 80.5 ± 0.6 kcal/mol, reaction energy 21.5 ± 0.6 kcal/mol

CO[CH:1](Cl)[CH2:2][N:3](C)[OH:4]>>CO[CH:1](Cl)[N:3](C)[CH2:2][OH:4]
broken C1-C2, N3-O4; formed C1-N3, C2-O4
activation energy 89.0 ± 0.7 kcal/mol, reaction energy -34.5 ± 0.6 kcal/mol

---

CSC1=C(F)C=[CH:1][CH:2]1C#N>>CSC1=[C:2](C#N)[CH2:1]C=C1F
broken C2-H3; formed C1-H3
activation energy 29.2 ± 0.7 kcal/mol, reaction energy -7.9 ± 0.7 kcal/mol

CS[C:1]1=C(F)C=C[CH:2]1C#N>>CS[CH:1]1C(F)=CC=[C:2]1C#N
broken C2-H3; formed C1-H3
activation energy 30.3 ± 0.7 kcal/mol, reaction energy -3.1 ± 0.7 kcal/mol

CSC1=C(F)C=[CH:1][CH:2]1[C:3]#N>>CSC1=[CH:2][CH:1]([C:3]#N)C=C1F
broken C2-C3; formed C1-C3
activation energy 38.8 ± 0.7 kcal/mol, reaction energy -1.9 ± 0.7 kcal/mol

---

C[C@@H]([Si@H](C)F)[Si@@H](C)[C@H:1]([OH:2])[PH:3]Cl>>C[C@@H]([Si@H](C)F)[Si@@H](C)/[CH:1]=[P:3]\Cl.[OH2:2]
broken C1-O2, P3-H4; formed O2-H4
activation energy 49.9 ± 0.8 kcal/mol, reaction energy 1.5 ± 0.8 kcal/mol

C[C@@H]([Si@H](C)F)[Si@@H](C)[C@H:1]([OH:2])[PH:3]Cl>>C[C@@H]([Si@H](C)F)[Si@@H](C)/[CH:1]=[P:3]/Cl.[OH2:2]
broken C1-O2, P3-H4; formed O2-H4
activation energy 50.9 ± 0.8 kcal/mol, reaction energy 0.9 ± 0.8 kcal/mol

---

CS[C@:1]([C@@H](F)C=N)([NH2:2])[F:3]>>CS[C:1](C(F)C=N)=[NH:2].[FH:3]
broken C1-F3, N2-H4; formed F3-H4
activation energy 43.3 ± 0.6 kcal/mol, reaction energy 11.8 ± 0.6 kcal/mol

C[S:1][C@:2](F)([C@@H](F)C=N)[NH2:3]>>C[SH:1].N=CC(F)[C:2](F)=[NH:3]
broken S1-C2, N3-H4; formed S1-H4
activation energy 60.2 ± 0.6 kcal/mol, reaction energy 19.8 ± 0.6 kcal/mol

---

C[C@H]1[C@@H:1]2[CH2:2][C@H:3](O)[C@:4]12F>>CC([CH:1]=[CH2:2])/[C:4](F)=[CH:3]/O
broken C1-C4, C2-C3
activation energy 44.5 ± 0.6 kcal/mol, reaction energy -12.2 ± 0.6 kcal/mol

O[C@H]1C[C@@H:3]2[C@@]1(F)[C@H:2]2[CH3:1]>>O[C@H]1C[CH2:3][C@@]1(F)[CH:2]=[CH2:1]
broken C1-H4, C2-C3; formed C3-H4
activation energy 74.1 ± 0.6 kcal/mol, reaction energy -11.4 ± 0.6 kcal/mol

C[C@H]1[C@H]2[C@]1(F)[C@@H:2]([OH:3])[CH2:1]2>>C[C@H]1[C@H]([CH3:1])C1(F)[CH:2]=[O:3]
broken C1-C2, O3-H4; formed C1-H4
activation energy 78.2 ± 0.6 kcal/mol, reaction energy -16.6 ± 0.6 kcal/mol

---

COC[O:3][CH2:2][NH:1]C>>COC[OH:3].C[N:1]=[CH2:2]
broken N1-H4, C2-O3; formed O3-H4
activation energy 51.8 ± 0.5 kcal/mol, reaction energy 12.5 ± 0.5 kcal/mol

CN[CH2:1][O:2]COC>>CN[CH:1].COC[OH:2]
broken C1-O2, C1-H3; formed O2-H3
activation energy 55.1 ± 0.5 kcal/mol, reaction energy 48.4 ± 0.5 kcal/mol

CNCO[CH2:1][O:2][CH3:3]>>CNCO[CH3:1].[O:2]=[CH2:3]
broken C1-O2, C3-H4; formed C1-H4
activation energy 81.2 ± 0.5 kcal/mol, reaction energy 14.8 ± 0.5 kcal/mol

---

CCC(C=O)[OH:3].F[P:1]1O[C:2]1(F)Br>>CC[C@@H](C=O)[O:3][P:1](F)O[C@@H:2](F)Br
broken P1-C2, O3-H4; formed P1-O3, C2-H4
activation energy 33.4 ± 0.9 kcal/mol, reaction energy -46.9 ± 0.8 kcal/mol

C[CH2:3]C(O)C=O.F[P:1]1O[C:2]1(F)Br>>C[C@H:3]([C@H](O)C=O)[P:1](F)O[C@@H:2](F)Br
broken P1-C2, C3-H4; formed P1-C3, C2-H4
activation energy 67.0 ± 0.8 kcal/mol, reaction energy -28.0 ± 0.8 kcal/mol

---

C[C@@H]1CN[C@:1]1(C)[Br:2]>>CC1C[NH+]=[C:1]1C.[Br-:2]
broken C1-Br2
activation energy 14.1 ± 0.6 kcal/mol, reaction energy 6.9 ± 0.6 kcal/mol

---

ClC[C@@H]1C[C@@H:1]2[O:2][C@:3]2(Br)O1>>ClC[C@@H]1C[C:1](=[O:2])[C@H:3](Br)O1
broken C1-H4, O2-C3; formed C3-H4
activation energy 42.7 ± 0.6 kcal/mol, reaction energy -22.8 ± 0.6 kcal/mol

ClC[C@H]1O[C@]2(Br)[C@H:2]([CH2:1]1)[O:3]2>>ClC[C@H]1O[C@@](Br)([OH:3])[CH:2]=[CH:1]1
broken C1-H4, C2-O3; formed O3-H4
activation energy 60.6 ± 0.6 kcal/mol, reaction energy -17.9 ± 0.6 kcal/mol